Lowest calculated barriers found (gas phase, electronic energies; reactants and products apart; closed-shell steps only)

From O=[N+]([O-])OCOC(F)(F)F.[SiH4]

| product | reaction energy (kcal/mol) | barrier (kcal/mol) | kind |
|---|---|---|---|
| FC(F)(F)OCO[SiH3].O=[NH+][O-] | -57.1 ± 0.8 | 46.3 ± 0.8 |  |
| [O-][NH+](O[SiH3])OCOC(F)(F)F | -26.1 ± 0.8 | 54.5 ± 0.8 | addition |
| FC(F)(F)OCO[SiH3].O=NO | -64.7 ± 0.8 | 84.7 ± 2.1 |  |

---

From CNC(S)C#CC(=N)N

| product | reaction energy (kcal/mol) | barrier (kcal/mol) | kind |
|---|---|---|---|
| C[NH2+]C([S-])C#CC(=N)N | 17.0 ± 0.6 | 28.5 ± 0.6 | [1,3] hydrogen shift |
| C#CC(=N)N.CNC=S | 7.2 ± 0.6 | 60.3 ± 0.6 |  |
| CNC1S/C1=C/C(=N)N | -18.4 ± 0.6 | 61.4 ± 0.6 |  |
| C#CC(=N)N.C/N=C/S | 18.9 ± 0.6 | 63.5 ± 0.6 |  |
| CNC(S)=C=C=C(N)N | 8.4 ± 0.6 | 67.5 ± 0.7 | [1,5] hydrogen shift |

---

From COC/C(=N/C=C(/C)S)OC

| product | reaction energy (kcal/mol) | barrier (kcal/mol) | kind |
|---|---|---|---|
| COCC(/N=C\C(C)=S)OC | 12.1 ± 0.8 | 41.6 ± 0.8 | [1,5] hydrogen shift |
| COCC(=O)/N=C/C(C)(C)S | -17.5 ± 0.8 | 60.0 ± 0.8 | [1,5] shift of a group |

---

From COC([O-])(F)/C=C\N

| product | reaction energy (kcal/mol) | barrier (kcal/mol) | kind |
|---|---|---|---|
| COC(O)(F)/C=C\[NH-] | 8.1 ± 0.6 | 10.0 ± 0.6 | [1,5] hydrogen shift |

---

From C=C1CC[Si]1(C)CN(C)C

| product | reaction energy (kcal/mol) | barrier (kcal/mol) | kind |
|---|---|---|---|
| C=C1CCC[Si]1(C)N(C)C | -37.4 ± 0.7 | 66.4 ± 0.7 |  |
| C=C(CC)/[Si](C)=C/N(C)C | 18.7 ± 0.7 | 80.7 ± 0.7 |  |
| C=C1CC[Si]1(CC)N(C)C | -17.4 ± 0.7 | 82.1 ± 0.9 |  |
| CN1C[C@]2(C)CC[Si@]2(C)C1 | -16.4 ± 0.7 | 92.2 ± 0.8 |  |
| CN1CC[C@H]2CC[Si@]2(C)C1 | 0.0 ± 0.7 | 94.7 ± 0.7 |  |

---

From C=C1OCN(C)CC1(O)SC

| product | reaction energy (kcal/mol) | barrier (kcal/mol) | kind |
|---|---|---|---|
| C=C1OCN(C)CC1=O.CS | 9.3 ± 0.8 | 48.2 ± 0.8 | loss of methanethiol |
| C=C1OCN(C)C=C1SC.O | 2.4 ± 0.8 | 71.2 ± 0.8 | loss of water |
| C#CC(O)(CN(C)CO)SC | 29.6 ± 0.8 | 81.4 ± 0.8 |  |
| C=NCOC(=C)C(C)(O)SC | 9.7 ± 0.8 | 87.8 ± 2.1 |  |